Loss of formaldehyde: 15 computed examples (electronic energies, gas phase; products apart; closed-shell steps only)

(barrier, reaction energy; kcal/mol)
- CO[C@@]1(C)C(F)=CC[C@@H]1P → C=O.CC1=C(F)CCC1P: 45.5 ± 0.7, 7.6 ± 0.7
- C=CC(=O)[C@@H](CO)[C@H](C)N → C=CC(=O)CC(C)N.C=O: 92.6 ± 0.7, 17.0 ± 0.7
- CN1C=C(CO)CCC1 → C=O.CN1C=CCCC1: 64.7 ± 0.6, 21.7 ± 0.6
- CC[C@@H](C)[C@H](C=O)NC → C=O.CC/C(C)=C\NC: 69.2 ± 0.6, 25.6 ± 0.6
- CC(C)(CO)/N=N/CS → C=O.CC(C)/N=N/CS: 95.4 ± 0.6, 22.2 ± 0.6
- C/C(=C\NCO)CCPCl → C/C(=C\N)CCPCl.C=O: 45.7 ± 0.7, 18.7 ± 0.7
- CCC(C)(CCO)OCCl → C=O.CCC(C)(C)OCCl: 95.7 ± 0.7, 17.9 ± 0.7
- C=C(OC)C(C)=O → C=C=C(C)O.C=O: 78.2 ± 0.4, 40.5 ± 0.3
- C/C(N)=C(/N)CO → C/C(N)=C/N.C=O: 61.9 ± 0.5, 21.2 ± 0.5
- CC(C)(CO)/N=N/CS → C=O.CC(C)=NNCS: 36.5 ± 0.6, 19.3 ± 0.6
- COC(Br)/C(C)=N/N → C/C(=C\Br)NN.C=O: 66.0 ± 0.6, 25.4 ± 0.6
- C=C=C(C#CC)CO → C=C=CC#CC.C=O: 85.8 ± 0.4, 20.3 ± 0.3
- CO[C@@H]1CNC(N)=C1[C@H](C)F → C=O.C[C@H](F)C1=CCN[C@H]1N: 52.0 ± 0.8, 20.9 ± 0.8
- C=C=C(C#CC)CO → C=C=C=C=CC.C=O: 50.5 ± 0.3, 25.7 ± 0.3
- C=C(CC)SC(C)CO → C=C(CC)SCC.C=O: 94.7 ± 0.6, 20.8 ± 0.6